Computed reactions and their energies (gas phase, no zero-point energy; relative to separate molecules; products apart, ions in contact; closed-shell steps only; machine-learned potential, ±3 kJ/mol)

reactant: BO.N#CCO[N+](=O)[O-]
product: N#CCO[NH+]([O-])OBO
reaction energy: -125 kJ/mol

reactant: BO.N#CCO[N+](=O)[O-]
product: N#CCON(O)OBO
reaction energy: -184 kJ/mol

reactant: BO.N#CCO[N+](=O)[O-]
product: BO[N+](=O)[O-].N#CCO
reaction energy: 27 kJ/mol

reactant: BO.N#CCO[N+](=O)[O-]
product: B=O.N#CCO[NH+]([O-])O
reaction energy: 30 kJ/mol

---

reactant: O=S(=O)([O-])OCC1CC1
product: C=C1CC1.O=S(=O)([O-])O
reaction energy: 92 kJ/mol

reactant: O=S(=O)([O-])OCC1CC1
product: [CH2-]C1COS(=O)(=O)OC1
reaction energy: 241 kJ/mol

reactant: O=S(=O)([O-])OCC1CC1
product: C=CCCOS(=O)(=O)[O-]
reaction energy: -28 kJ/mol

reactant: O=S(=O)([O-])OCC1CC1
product: O=CC1CC1.O=[SH](=O)[O-]
reaction energy: 33 kJ/mol

reactant: O=S(=O)([O-])OCC1CC1
product: [CH2-]CC1COS(=O)(=O)O1
reaction energy: 272 kJ/mol